Computed reactant, transition state and product (electronic energies, gas phase; from a machine-learned potential, ±0.6 kcal/mol)

CP(O)CC(=S)C#CN1NN1 → CP(O)CC([S-])=C=C=N[NH+]=N (ring opening)

Reactant (Å):
C -3.2 -1.3 0.1
P -1.4 -1.4 0.6
O -1.2 -3.0 0.1
C -0.8 -0.6 -1.0
C 0.7 -0.5 -1.0
S 1.6 -1.7 -1.8
C 1.3 0.5 -0.2
C 1.8 1.3 0.5
N 2.3 2.2 1.4
N 2.6 3.5 0.7
N 3.7 2.6 1.0
H -3.8 -1.8 0.9
H -3.5 -0.2 0.2
H -3.4 -1.7 -0.8
H -0.5 -3.3 0.6
H -1.2 0.5 -1.0
H -1.2 -1.1 -1.9
H 2.6 4.2 1.4
H 3.9 2.2 0.1

Transition state (Å), 19.9 kcal/mol above it:
C -3.3 -1.4 0.1
P -1.6 -1.1 0.5
O -1.0 -2.6 0.3
C -1.1 -0.3 -1.1
C 0.4 -0.2 -1.2
S 1.3 -1.0 -2.3
C 1.0 0.7 -0.3
C 1.7 1.4 0.5
N 2.3 2.1 1.4
N 3.4 2.9 0.8
N 4.3 2.1 1.2
H -3.8 -1.9 0.9
H -3.9 -0.4 -0.1
H -3.4 -2.0 -0.8
H -0.3 -2.8 0.9
H -1.6 0.7 -1.1
H -1.5 -0.9 -1.9
H 3.4 3.7 1.4
H 4.2 1.3 0.5

Product (Å), at -36.0 kcal/mol:
C -3.2 -1.5 0.1
P -1.5 -1.3 0.6
O -0.9 -2.8 0.2
C -1.0 -0.4 -1.0
C 0.5 -0.1 -1.1
S 1.6 -1.1 -1.9
C 1.0 0.9 -0.2
C 1.4 1.8 0.5
N 1.8 2.8 1.3
N 3.2 2.9 1.2
N 4.0 2.2 0.6
H -3.7 -2.1 0.9
H -3.7 -0.5 0.1
H -3.3 -2.0 -0.8
H -0.1 -3.0 0.7
H -1.5 0.5 -1.0
H -1.3 -1.0 -1.9
H 3.5 3.6 1.8
H 3.5 1.5 -0.0

Changing bonds at start, saddle and product (Å; atoms numbered as listed): N9-N11 1.47, 2.05, 2.38


C[C@H]1[C@@H](S)OP[C@@H]1C → C[C@@H](C=S)[C@@H](C)PO

Reactant (Å):
C 1.2 1.9 0.4
C 0.8 0.5 -0.2
P 2.1 -0.8 0.0
O 1.0 -2.0 -0.1
C -0.3 -1.6 -0.1
S -1.0 -1.8 -1.8
C -0.4 -0.2 0.4
C -1.7 0.5 0.0
H 2.1 2.3 0.0
H 0.4 2.6 0.2
H 1.3 1.8 1.5
H 0.7 0.6 -1.3
H 2.2 -0.6 1.4
H -0.9 -2.3 0.6
H -0.6 -3.1 -1.9
H -0.3 -0.2 1.4
H -1.8 1.5 0.5
H -1.9 0.6 -1.0
H -2.6 -0.0 0.4

Transition state (Å), 36.8 kcal/mol above it:
C 1.2 1.8 0.3
C 0.7 0.5 -0.3
P 2.0 -0.9 -0.2
O 0.9 -2.1 -0.2
C -0.6 -1.6 -0.1
S -1.1 -2.0 -1.8
C -0.5 -0.2 0.4
C -1.8 0.6 0.1
H 2.1 2.1 -0.2
H 0.4 2.5 0.2
H 1.4 1.7 1.4
H 0.5 0.6 -1.4
H 2.1 -0.8 1.2
H -1.1 -2.3 0.6
H 0.5 -2.4 -1.3
H -0.3 -0.2 1.4
H -1.7 1.6 0.5
H -2.0 0.6 -1.0
H -2.6 0.1 0.6

Product (Å), at 11.2 kcal/mol:
C 1.0 1.7 0.0
C 0.6 0.3 -0.4
P 2.1 -0.7 -0.3
O 1.5 -2.2 0.0
C -1.2 -1.5 -0.3
S -1.5 -1.7 -1.9
C -0.6 -0.3 0.3
C -1.7 0.7 0.4
H 2.0 2.0 -0.4
H 0.3 2.5 -0.3
H 1.1 1.7 1.1
H 0.4 0.3 -1.5
H 2.3 -0.4 1.1
H -1.5 -2.3 0.3
H 1.7 -2.8 -0.7
H -0.3 -0.6 1.3
H -1.4 1.6 1.1
H -2.0 1.1 -0.5
H -2.6 0.3 0.9

Bond lengths, start to saddle to product (Å; atoms in order): O4-C5 1.42, 1.58, 2.80; S6-H15 1.34, 1.75, 3.63; O4-H15 2.68, 1.15, 0.96


O=C1N=CCCO1 → C=CN=C=O.C=O (retro-[4+2] cycloaddition)

Reactant (Å):
O 0.0 2.6 -1.2
C 0.0 1.5 -0.9
N 1.1 0.6 -1.0
C 1.3 -0.4 -0.2
C 0.2 -0.7 0.8
C -1.1 -0.4 0.1
O -1.1 1.0 -0.3
H 2.2 -1.0 -0.3
H 0.3 -0.1 1.7
H 0.2 -1.8 1.1
H -2.0 -0.5 0.8
H -1.3 -1.1 -0.7

Transition state (Å), 46.6 kcal/mol above it:
O 0.1 2.8 -0.8
C 0.4 1.7 -0.7
N 1.2 0.7 -0.8
C 1.2 -0.4 -0.2
C 0.4 -0.6 0.9
C -1.3 -0.5 -0.2
O -1.3 0.7 -0.6
H 1.7 -1.2 -0.6
H 0.1 0.2 1.6
H 0.4 -1.6 1.4
H -1.9 -0.7 0.7
H -1.2 -1.3 -0.8

Product (Å), at 25.6 kcal/mol:
O 0.4 2.9 -0.6
C 0.8 1.8 -0.6
N 1.3 0.7 -0.8
C 1.3 -0.4 -0.0
C 0.8 -0.6 1.2
C -1.9 -0.5 -0.5
O -1.9 0.6 -0.9
H 1.9 -1.2 -0.5
H 0.2 0.2 1.7
H 0.9 -1.5 1.7
H -2.3 -0.8 0.5
H -1.7 -1.4 -1.2

Bond lengths, start to saddle to product (Å; atoms in order): C2-O7 1.35, 1.95, 2.93; C5-C6 1.51, 1.98, 3.20